Calculated reactions, lowest barriers found (gas phase, electronic energies; relative to separate molecules; machine-learned potential, ±0.9 kcal/mol)

reaction, reaction energy, barrier (kcal/mol)
CC1=C(C#N)N1.Cc1cnoc1O -> C[C@@]1([C@]2(C)N[C@H]2C#N)C=NOC1=O | -64.9 | 10.2
CC1=C(C#N)N1.Cc1cnoc1O -> Cc1cnoc1OC1(C)NC1=C=N | -13.5 | 33.7